Loss of propene, calculated barrier and reaction energy (electronic energies, gas phase; products apart; closed-shell steps only; from a machine-learned potential)

barrier, reaction energy in kcal/mol
CC(Br)CC=O → C=CC.O=CBr: 51.1 ± 0.4, 22.8 ± 0.4
C=CCC(CC=O)CC(C)=O → C=CC.CC(=O)/C=C\CC=O: 55.5 ± 0.5, 23.1 ± 0.4
BCC1(CCC)CCCS1 → C=CC.[BH3-]CC1=[S+]CCC1: 72.0 ± 0.7, 41.8 ± 0.7
C=CCC(CC=O)c1ccco1 → C=CC.O=C/C=C\c1ccco1: 96.6 ± 0.5, 18.7 ± 0.5
C=CCC(C=O)CC=O → C=CC.O=C=CCC=O: 73.9 ± 0.4, 22.4 ± 0.4
C=CCC(CC=O)CCCl → C=CC.O=CC/C=C\CCl: 61.3 ± 0.7, 24.8 ± 0.7
C=C(C)/C(O)=C(\C)OCF → C=CC.CC(=C=O)OCF: 97.0 ± 0.7, 35.4 ± 0.7
COC=C=CC(C)C → C#CCOC.C=CC: 63.5 ± 0.3, 30.5 ± 0.3
CCC(C#N)(CC)C(C)C → C=CC.CCC(=C=N)CC: 70.2 ± 0.7, 50.4 ± 0.7
CC(F)CC=O → C=CC.O=CF: 58.3 ± 0.5, 13.6 ± 0.4
COC(=O)OC(C)C → C=CC.COC(=O)O: 48.9 ± 0.3, 18.9 ± 0.3
C=C(Cl)C(N)(CF)CCC → C/C(Cl)=C(\N)CF.C=CC: 60.7 ± 0.7, 19.2 ± 0.7